Computed reactions, easiest found (electronic energies, gas phase; products apart; closed-shell steps only)

**C=C(F)[C@@]1(F)C[C@]1(P)OCC**
→ CCOC(=P)C/C(F)=C(\C)F: Ea = 32 ± 1 kcal/mol; reaction energy -19 ± 1 kcal/mol
→ C=C(F)C(F)CC(=P)OCC: Ea = 50 ± 2 kcal/mol; reaction energy -20 ± 1 kcal/mol
→ C=C(F)C1(F)CC1=P.CCO: Ea = 55 ± 1 kcal/mol; reaction energy 22 ± 1 kcal/mol  (loss of ethanol)
→ CCOC1(P)CCC(F)=C1F: Ea = 57 ± 2 kcal/mol; reaction energy -22 ± 1 kcal/mol  ([1,3] shift of a group)
→ C=C(F)C(C)(F)C(=P)OCC: Ea = 69 ± 2 kcal/mol; reaction energy -19 ± 1 kcal/mol
→ C=C(F)C1=CC1(P)OCC.F: Ea = 76 ± 1 kcal/mol; reaction energy 27 ± 1 kcal/mol  (loss of hydrogen fluoride)
**CC12CC=C=C(C1)OC2=O**
→ CC12CC=C(C(=O)C1)C2=O: Ea = 41 ± 1 kcal/mol; reaction energy 1 ± 1 kcal/mol  ([1,3] shift of a group)
→ C[C@@]12CC#C[C@@H](C1)OC2=O: Ea = 51 ± 1 kcal/mol; reaction energy -3 ± 1 kcal/mol  ([3,3] sigmatropic shift)
**CC[C@@](C)(O)[C@@]1(C)C[C@@H]1F**
→ C/C=C(\C)[C@@]1(C)C[C@@H]1F.O: Ea = 69 ± 1 kcal/mol; reaction energy 14 ± 1 kcal/mol  (loss of water)
→ CCC(C)(O)/C(C)=C(\C)F: Ea = 72 ± 1 kcal/mol; reaction energy -9 ± 1 kcal/mol
→ CCC(C)(O)C1(C)C=C1.F: Ea = 81 ± 1 kcal/mol; reaction energy 37 ± 1 kcal/mol  (loss of hydrogen fluoride)
→ C.CCC(=O)[C@@]1(C)C[C@@H]1F: Ea = 83 ± 1 kcal/mol; reaction energy 5 ± 1 kcal/mol  (loss of methane)
→ CCC(C)=O.C[C@@H]1C[C@@H]1F: Ea = 84 ± 1 kcal/mol; reaction energy 11 ± 1 kcal/mol
→ CC.CC(=O)[C@@]1(C)C[C@@H]1F: Ea = 88 ± 1 kcal/mol; reaction energy 8 ± 1 kcal/mol  (loss of ethane)
**C=C(O)C(=C)SC#CCl**
→ C=C=C(O)CC(Cl)=C=S: Ea = 26 ± 1 kcal/mol; reaction energy -2 ± 1 kcal/mol  ([3,3] sigmatropic shift)
→ OC1=C(SC#CCl)CC1: Ea = 41 ± 1 kcal/mol; reaction energy 7 ± 1 kcal/mol  (ring closure (ring of 4))
→ C=C1O/C(=C/Cl)SC1=C: Ea = 54 ± 1 kcal/mol; reaction energy -35 ± 1 kcal/mol
→ C#CC(=C)O.S=C=CCl: Ea = 55 ± 1 kcal/mol; reaction energy 23 ± 1 kcal/mol
**C=C[C@@]1(CC)N[C@@]1(C)CC**
→ C=CC(N)(CC)/C(C)=C\C: Ea = 74 ± 1 kcal/mol; reaction energy -3 ± 1 kcal/mol
→ CCC1(C)NC12CCCC2: Ea = 105 ± 1 kcal/mol; reaction energy -16 ± 1 kcal/mol
**C#C/C(COC)=C1\CC1Cl**
→ C#CC(=C)[C@@H]1C[C@@H]1Cl.C=O: Ea = 43 ± 1 kcal/mol; reaction energy 0 ± 1 kcal/mol  (loss of formaldehyde)
→ COCC1=C=CC/C1=C/Cl: Ea = 53 ± 2 kcal/mol; reaction energy 11 ± 2 kcal/mol  ([1,5] shift of a group)
→ C=C=C(COC)C1=CC1Cl: Ea = 57 ± 1 kcal/mol; reaction energy 7 ± 1 kcal/mol  ([1,5] hydrogen shift)
→ C=C1COC/C1=C1/CC1Cl: Ea = 64 ± 2 kcal/mol; reaction energy -32 ± 1 kcal/mol